Reactions found by calculation (gas phase, electronic energies; products apart; closed-shell steps only; ±0.7 kcal/mol)

C/C(C[NH2:1])=C(\C(C)N)[C:2]#[N:3] → CC1=C(C(C)N)[C:2](=[NH:3])[NH:1]C1 (rearrangement): broken N1–H4; formed N1–C2, N3–H4; reaction energy -10.8 kcal/mol, Ea = 64.3 kcal/mol

CC(N)/[C:3](C#N)=[C:1](\C)C[NH2:2] → C[C@@H](N)[C@@H:3](C#N)[C@:1]1(C)C[NH:2]1 (rearrangement): broken N2–H4; formed C1–N2, C3–H4; reaction energy +12.5 kcal/mol, Ea = 68.4 kcal/mol

C/C(CN)=[C:1](/C#[N:2])[CH:3](N)[CH3:4] → CC(CN)=[C:1]=C=[NH:2].N[CH:3]=[CH2:4] (fragmentation): broken C1–C3, C4–H5; formed N2–H5; reaction energy +62.3 kcal/mol, Ea = 76.1 kcal/mol

N#C/C(=C(\CN)[CH3:1])[CH:2](N)[CH3:3] → N#C/C(C(CN)=[CH2:1])=[CH:2]/N.[CH4:3] (loss of methane): broken C1–H4, C2–C3; formed C3–H4; reaction energy +10.9 kcal/mol, Ea = 82.5 kcal/mol

C/C(C[NH2:1])=C(/C#[N:2])C(C)N → CC1=C(C(C)N)[C][NH:2][NH:1]C1 (rearrangement): broken N1–H3; formed N1–N2, N2–H3; reaction energy +55.5 kcal/mol, Ea = 95.8 kcal/mol